Lowest calculated barriers found (electronic energies, gas phase; products apart; closed-shell steps only; machine-learned potential, ±3 kJ/mol)

Reactant: CCN(O)C(=S)O/C=C\O
Product: C/C=N/C(=S)O/C=C\O.O
Barrier: 280 kJ/mol
Reaction energy: -81 kJ/mol

Reactant: CCN(O)C(=S)O/C=C\O
Product: C=C.O/C=C\OC(=S)NO
Barrier: 349 kJ/mol
Reaction energy: 117 kJ/mol